Computed reactions, easiest found (gas phase, electronic energies; products apart; from a machine-learned potential)

reaction, reaction energy, barrier (kcal/mol)
O=C=C=C(Br)OCC1CCO1>>C=C1CCO1.O=C=CC(=O)Br,-15.3 ± 0.8,42.8 ± 0.8
O=C=C=C(Br)OCC1CCO1>>O=C=C=C1OCCC(Br)CO1,-24.5 ± 0.8,54.1 ± 0.8
O=C=C=C(Br)OCC1CCO1>>O=CC#CBr.O=CC1CCO1,+30.8 ± 0.8,63.9 ± 0.8
O=C=C=C(Br)OCC1CCO1>>O=C=C=C(Br)O/C=C/CCO,-7.1 ± 0.8,70.1 ± 0.8
O=C=C=C(Br)OCC1CCO1>>C=CCOC(Br)=C=C=O.C=O,+17.6 ± 0.8,70.9 ± 2.1
O=C=C=C(Br)OCC1CCO1>>C=C.O=C=C=C(Br)OCC=O,+15.7 ± 0.8,71.4 ± 0.8